Computed reactions, easiest found (electronic energies, gas phase; products apart; closed-shell steps only)

product, reaction energy, barrier (kJ/mol)

Start: C[C@@H](N)C1=COCC[C@]1(C)O
C/C(O)=C(/C=O)C(C)N.C=C	86 ± 3	225 ± 3  (retro-[4+2] cycloaddition)
C/C(O)=C(\C=O)C(C)N.C=C	94 ± 3	248 ± 3  (retro-[4+2] cycloaddition)
CC1=CCOC=C1C(C)N.O	75 ± 3	291 ± 3  (loss of water)
C=CC1=COCCC1(C)O.N	74 ± 3	325 ± 3  (loss of ammonia)
C=C[C@](C)(O)[C@H](C=O)[C@@H](C)N	58 ± 3	327 ± 3
C[C@@H](N)[C@@]12COCC[C@]1(C)O2	64 ± 3	332 ± 3
C=C[C@](C)(O)/C(=C\O)[C@@H](C)N	70 ± 3	341 ± 3
C.CC(N)C1=COCCC1=O	30 ± 3	379 ± 3  (loss of methane)

Start: O[C@@H]1N=C(Br)C=C=C[C@@H]1F
N=C(Br)C=C=CC(F)C=O	-49 ± 3	189 ± 3

Start: C[C@@H]1C[C@]12N[C@@H]2C
C[C@@H]1C=C1[C@@H](C)N	26 ± 2	342 ± 2
CC1=C(C(C)C)N1	74 ± 2	364 ± 9

Start: CC1=P2(C#N)NC12
C/C(C=N)=P\C#N	-9 ± 2	98 ± 2
CC1=CNP2=NC=21	69 ± 2	207 ± 9
C#N.CC1=P2=NC12	235 ± 2	270 ± 2  (loss of hydrogen cyanide)
C=C=CNP=C=N	174 ± 2	275 ± 2